Loss of propene, calculated (gas phase, no zero-point energy; products apart; closed-shell steps only)

barrier, reaction energy in kcal/mol
- C=CCC(C)(CO)SNSC → C=CC.CSNS/C(C)=C/O: 60.1 ± 0.8, 19.4 ± 0.8
- C/C=C/B(N)OCC → C=CC.CCOB=N: 82.4 ± 0.6, 47.8 ± 0.6
- CC(C)C1CC=CCC1 → C1=CCCCC1.C=CC: 111.1 ± 0.4, 24.6 ± 0.4
- CC(C)O/C=C/S → C=CC.O/C=C/S: 67.3 ± 0.5, 18.5 ± 0.5
- CCCN1CCC(C)C1 → C=CC.CC1CCNC1: 72.2 ± 0.6, 21.5 ± 0.6
- CC(C)[C@H]1C=CCC[C@@H]1CO → C=CC.OCC1C=CCCC1: 63.8 ± 0.5, 23.6 ± 0.4
- CCCC(C)C(O)=C=C(C)C → C/C=C(\O)C=C(C)C.C=CC: 49.4 ± 0.5, 10.0 ± 0.5
- CC(C)C1C=CCCC1 → C1=CCCCC1.C=CC: 64.2 ± 0.4, 24.6 ± 0.4
- CCCOC=C=NOC(N)N → C=CC.NC(N)O/N=C/C=O: 43.2 ± 0.8, -14.8 ± 0.8
- CCCO/C=N/C#N → C=CC.N#C/N=C/O: 65.4 ± 0.6, 17.0 ± 0.6